Calculated relative energies of isomers, eV (electronic energies, gas phase; best shapes found; ±0.03 eV)

C=CC(N/C=C/CC=O)S(C)(=O)=O < C=C[C@H](N/C=C/[C@H]1CO1)S(C)(=O)=O < CS(=O)(=O)C1(N/C=C/C2CO2)CC1
0.00, 0.86, 0.93

---

CC1CCC(N)=CC1=O < CCC1CC(N)=CC1=O < NC1=CC(=O)CCCC1 < CCC/C=C(/N)C=C=O
0.00, 0.05, 0.37, 1.44

---

[SiH3]C1=CCC([SiH3])CN1 < N=CC([SiH3])C/C=C/[SiH3] < N=CC([SiH3])C/C=C\[SiH3] < C=CC([SiH3])/N=C/C[SiH3] < C=CC([SiH3])N/C=C/[SiH3] < C=CC([SiH2-])/[NH+]=C\C[SiH3]
0.00, 0.58, 0.64, 0.76, 0.87, 2.55

---

C[C@H]1C=CN[C@H]1OC(F)(F)F < C=CC(/N=C/C)OC(F)(F)F < N=CCC/C=C/OC(F)(F)F < C=CNC(C=C)OC(F)(F)F
0.00, 0.71, 0.76, 0.88